Isomers by computed energy, kcal/mol (electronic energies, gas phase; best shapes found; ±0.6 kcal/mol)

isomer,energy
CC(=C=N)C(C)C#N,0
CC(C#N)C1=C(N)C1,24
C=C([C]N)C(C)C#N,26
C[C@H]1C(=N)[C@@]12C=C2N,69

---

isomer,energy
C[C@@H]1[C@@H](C)CO[C@H]1Cl,0
C[C@H]1COC[C@H](Cl)C1,1
C[C@@H](C=O)[C@H](C)CCl,3
CC(C)C(C=O)CCl,5
C[C@H]1COC[C@@H]1CCl,6
C=C(C)C(CO)CCl,14
C=C(CCl)C(C)CO,14

---

isomer,energy
C/C(F)=N/C/C(C)=C/S,0
C/C=N/C(C)(C=S)CF,12
C[C@H](F)N1C[C@]1(C)C=S,18
C=[N+](/C(C)=C/[S-])C(C)F,26
CC(F)[NH+]1CC1(C)[C-]=S,77

---

isomer,energy
CC1CCC=CON1C=O,0
C=CCON(C=O)C(=C)C,20
C=C(C)N1COCC=CO1,32